Isomers by computed energy, kcal/mol (electronic energies, gas phase; best shapes found; from a machine-learned potential, ±0.6 kcal/mol)

C=CC1(C)CCSC1 < C=C/C(C)=C/CSC < CSCC1CC=C1C
0, 14, 24